Calculated reactions (gas phase, no zero-point energy; products apart; from a machine-learned potential, ±2 kJ/mol)

CC[C@@H](OC)[C@@H:1]([OH:2])[F:3] → CCC(OC)[CH:1]=[O:2].[FH:3] (loss of hydrogen fluoride): broken C1-F3, O2-H4; formed F3-H4; Ea = 184 kJ/mol; ΔE 48 kJ/mol

CC[C@@H:1](OC)[C@@H:2](O)[F:3] → CC/[C:1](OC)=[CH:2]\O.[FH:3] (loss of hydrogen fluoride): broken C1-H4, C2-F3; formed F3-H4; Ea = 255 kJ/mol; ΔE 80 kJ/mol

CC[C@@H:1](OC)[C@H:2](F)[OH:3] → CC/[C:1](OC)=[CH:2]/F.[OH2:3] (loss of water): broken C1-H4, C2-O3; formed O3-H4; Ea = 355 kJ/mol; ΔE 89 kJ/mol

CC[C@@H:1](OC)[C@H:2](F)[OH:3] → CC[CH2:1]OC.F[CH:2]=[O:3] (fragmentation): broken C1-C2, O3-H4; formed C1-H4; Ea = 377 kJ/mol; ΔE 40 kJ/mol

C[CH2:1][C@@H:2]([O:3][CH3:4])[C@@H:5](O)F → C[C@H:1]([CH:2]=[O:3])[C@@H:5](O)F.[CH4:4] (loss of methane): broken C1-H6, C2-C5, O3-C4; formed C1-C5, C4-H6; Ea = 412 kJ/mol; ΔE -8 kJ/mol